Computed reactions, easiest found (gas phase, no zero-point energy; reactants and products apart; closed-shell steps only; from a machine-learned potential, ±2 kJ/mol)

reactant: O=CC(O)/C=C/Cl
product: O[C@@H]1C=C[C@H](Cl)O1
reaction energy: -51 kJ/mol
barrier: 255 kJ/mol

reactant: O=CC(O)/C=C/Cl
product: O=C/C=C/Cl.[C-]#[O+].[H][H]
reaction energy: 92 kJ/mol
barrier: 265 kJ/mol

reactant: O=CC(O)/C=C/Cl
product: O=C[C@@H]1O[C@H]1CCl
reaction energy: 38 kJ/mol
barrier: 314 kJ/mol

reactant: O=CC(O)/C=C/Cl
product: C#CC(O)C=O.Cl
reaction energy: 126 kJ/mol
barrier: 327 kJ/mol

reactant: C/N=C1\CB1C(C)(C)N
product: C/N=C1\C[BH-]1CC(C)=[NH2+]
reaction energy: -46 kJ/mol
barrier: 103 kJ/mol

reactant: BO.COCOCF
product: COCOC.OBF
reaction energy: -202 kJ/mol
barrier: 145 kJ/mol

reactant: BO.COCOCF
product: COC.OBOCF
reaction energy: -169 kJ/mol
barrier: 185 kJ/mol

reactant: BO.COCOCF
product: COCOC(F)BO.[H][H]
reaction energy: 18 kJ/mol
barrier: 213 kJ/mol

reactant: BO.COCOCF
product: COCOC(F)[BH2-][OH2+]
reaction energy: 73 kJ/mol
barrier: 265 kJ/mol

reactant: BO.COCOCF
product: CF.COCOBO
reaction energy: -172 kJ/mol
barrier: 273 kJ/mol

reactant: B[C@@H]1C[C@H](N)[C@@H](C/C=C/C)O1
product: B[C@@H]1C[C@@H]2N[C@H](C)CC[C@H]2O1
reaction energy: -62 kJ/mol
barrier: 262 kJ/mol

reactant: B[C@@H]1C[C@H](N)[C@@H](C/C=C/C)O1
product: B[C@H](C)O[C@@H](C=N)C/C=C/C
reaction energy: 59 kJ/mol
barrier: 412 kJ/mol